Calculated start, saddle point and product (gas phase, electronic energies; ±1.8 kJ/mol)

N=C/C=C(\S)Cl → N/C=C\C(=S)Cl ([1,5] hydrogen shift)

Reactant (Å):
N 1.62 -0.13 0.24
C 0.79 -0.45 -0.70
C -0.64 -0.19 -0.65
C -1.31 0.40 0.36
S -0.69 1.02 1.85
Cl -3.02 0.61 0.21
H 2.56 -0.40 -0.00
H 1.13 -0.94 -1.61
H -1.21 -0.51 -1.50
H 0.59 0.66 1.53

Transition state (Å), 5 kJ/mol above it:
N 1.53 -0.09 0.31
C 0.76 -0.43 -0.67
C -0.65 -0.20 -0.67
C -1.31 0.40 0.36
S -0.63 0.99 1.81
Cl -3.03 0.61 0.20
H 2.51 -0.31 0.17
H 1.17 -0.92 -1.55
H -1.22 -0.52 -1.53
H 0.70 0.54 1.32

Product (Å), at -55 kJ/mol:
N 1.56 -0.10 0.27
C 0.66 -0.41 -0.66
C -0.69 -0.17 -0.62
C -1.37 0.46 0.45
S -0.77 1.04 1.87
Cl -3.10 0.60 0.16
H 2.52 -0.32 0.14
H 1.06 -0.90 -1.54
H -1.27 -0.48 -1.47
H 1.23 0.36 1.12

Bond lengths, start to saddle to product (Å; atoms in order): S5-H10 1.37, 1.48, 2.24; N1-H10 1.83, 1.45, 1.02


C=C1C[C@](F)(Br)C[C@@H]1C → Br.C=C1C=C(F)CC1C (loss of hydrogen bromide)

Reactant (Å):
C -0.48 -2.07 1.02
C -0.18 -0.85 0.60
C -0.32 0.42 1.42
C 0.49 1.47 0.66
F 1.37 2.11 1.49
Br -0.67 2.88 -0.05
C 1.23 0.75 -0.46
C 0.41 -0.51 -0.75
C -0.68 -0.30 -1.81
H -0.34 -2.93 0.38
H -0.89 -2.25 2.01
H -1.36 0.71 1.54
H 0.12 0.31 2.41
H 2.20 0.46 -0.03
H 1.41 1.38 -1.32
H 1.06 -1.32 -1.09
H -1.38 0.48 -1.51
H -1.24 -1.22 -1.96
H -0.23 0.00 -2.76

Transition state (Å), 193 kJ/mol above it:
C -0.59 -2.07 1.02
C -0.13 -0.88 0.64
C -0.12 0.36 1.47
C 0.84 1.20 0.86
F 1.41 2.18 1.45
Br -1.43 2.80 0.06
C 1.30 0.73 -0.46
C 0.47 -0.55 -0.72
C -0.60 -0.33 -1.79
H -0.55 -2.92 0.35
H -1.02 -2.22 2.00
H -0.99 1.07 1.10
H -0.18 0.34 2.55
H 2.37 0.50 -0.33
H 1.22 1.50 -1.22
H 1.13 -1.36 -1.04
H -1.27 0.48 -1.51
H -1.18 -1.24 -1.91
H -0.14 -0.08 -2.74

Product (Å), at 45 kJ/mol:
C -1.07 -1.75 0.91
C -0.14 -0.82 0.69
C 0.32 0.18 1.65
C 1.17 1.01 1.04
F 1.77 2.05 1.61
Br -2.26 2.50 0.12
C 1.39 0.73 -0.40
C 0.61 -0.59 -0.62
C -0.28 -0.56 -1.85
H -1.37 -2.44 0.13
H -1.56 -1.84 1.87
H -1.29 1.69 0.77
H 0.02 0.23 2.69
H 2.45 0.65 -0.63
H 0.99 1.54 -1.01
H 1.34 -1.40 -0.73
H -1.02 0.24 -1.76
H -0.82 -1.50 -1.97
H 0.30 -0.39 -2.75

Bond lengths, start to saddle to product (Å; atoms in order): C3-H12 1.09, 1.19, 2.38; C4-Br6 1.96, 2.89, 3.85; Br6-H12 2.78, 2.06, 1.42


O=C=C/C=C/CO → C=C/C=C\C(=O)O ([1,5] shift of a group)

Reactant (Å):
C 0.24 -0.09 0.39
C 0.15 0.32 -0.88
C -0.44 -0.41 -2.00
C -1.04 -1.57 -1.85
O -1.56 -2.60 -1.71
C 0.85 0.74 1.47
O -0.11 1.21 2.42
H -0.16 -1.06 0.68
H 0.56 1.29 -1.14
H -0.41 -0.01 -3.00
H 1.30 1.63 1.05
H 1.64 0.18 1.99
H -0.54 0.45 2.81

Transition state (Å), 257 kJ/mol above it:
C 1.34 -0.12 0.07
C 0.76 0.46 -1.10
C -0.42 -0.13 -1.51
C -1.21 -0.69 -0.49
O -2.16 -1.35 -0.30
C 0.82 0.50 1.24
O -0.85 0.18 1.07
H 1.26 -1.20 0.10
H 1.12 1.38 -1.55
H -0.90 -0.07 -2.48
H 0.79 1.59 1.26
H 1.01 0.05 2.20
H -1.08 -0.50 1.72

Product (Å), at -93 kJ/mol:
C 1.51 0.07 0.28
C 0.84 0.05 -1.03
C -0.47 -0.09 -1.27
C -1.55 -0.33 -0.29
O -2.64 0.17 -0.38
C 1.10 0.78 1.32
O -1.23 -1.21 0.68
H 2.44 -0.50 0.35
H 1.48 0.20 -1.89
H -0.84 0.04 -2.28
H 0.21 1.40 1.26
H 1.64 0.78 2.25
H -2.02 -1.29 1.23

Bond lengths, start to saddle to product (Å; atoms in order): C6-O7 1.43, 1.71, 3.13; C4-O7 5.18, 1.82, 1.35